Calculated reactions (electronic energies, gas phase; relative to separate molecules; closed-shell steps only)

**CCO.N#CCCCO**
- CCOC(=N)CCCO: activation energy 55 ± 1 kcal/mol
- CC[O-].[NH+]#CCCCO: activation energy 72 ± 1 kcal/mol
- N=C(CCO)CCCO: activation energy 98 ± 1 kcal/mol

* * *

**CC(=O)CCC#N.CCO**
- CCC(C#N)CC(C)=O.O: activation energy 86 ± 2 kcal/mol

* * *

**CCO.COC(=O)CC#N**
- CCOC(O)(CC#N)OC: activation energy 36 ± 1 kcal/mol
- CCOC(=O)CC#N.CO: activation energy 40 ± 1 kcal/mol
- CCOC(=N)CC(=O)OC: activation energy 51 ± 1 kcal/mol

* * *

**CCO.COCC#N**
- CCOC(=N)COC: activation energy 51 ± 1 kcal/mol
- CCOC.N#CCO: activation energy 73 ± 1 kcal/mol

* * *

**CCO.C[Si](C)(C)CC#N**
- CC#N.CCO[Si](C)(C)C: activation energy 40 ± 1 kcal/mol
- CCOC(=N)C[Si](C)(C)C: activation energy 52 ± 1 kcal/mol
- CC#N.C[Si](C)(C)CCO: activation energy 86 ± 1 kcal/mol
- CC(O)C(=N)C[Si](C)(C)C: activation energy 96 ± 1 kcal/mol

* * *

**CCO.N#CCc1ccc(F)cc1**
- CCOC(=N)Cc1ccc(F)cc1: activation energy 52 ± 1 kcal/mol

* * *

**C=C(C)CC#N.CCO**
- CCOCC(C)CC#N: activation energy 59 ± 1 kcal/mol
- C=C(C)C[C]NOCC: activation energy 77 ± 1 kcal/mol

* * *

**CC#CCC#N.CCO**
- CCO/C(C)=C/CC#N: activation energy 46 ± 1 kcal/mol
- C/C=C(\CC#N)OCC: activation energy 49 ± 1 kcal/mol